Calculated relative energies of isomers, eV (gas phase, no zero-point energy; best shapes found; from a machine-learned potential, ±0.03 eV)

C=C(C)C1=CCOC=N1  0.00
C=C(C)C1=NCOC=C1  0.08
C=C/C(=N\C=O)C(=C)C  0.23
C=C(C)C1=N[C@@H]2O[C@@H]2C1  0.44

---

C=C1S[C@@H](C)[C@@]1(C)[C@H](C)CC  0.00
CC[C@@H](C)[C@@]1(C)CC(=S)[C@H]1C  0.06
C=C(SCC)/C(C)=C(/C)CC  0.07
C=C[C@](C)(C(=C)S)[C@H](C)CC  0.37